Addition, calculated (gas phase, no zero-point energy; relative to separate molecules; closed-shell steps only)

(barrier, reaction energy; kcal/mol)
- FCS.c1ccncc1 → FCSC1C=CC=CN1: 23.5 ± 0.7, +5.2 ± 0.7
- C1=C2CNCN2N1.N=C=CCC=O → N=C=C/C=C\O[C@H]1NN2CNC[C@H]12: 25.8 ± 0.9, -28.4 ± 0.9
- CC(=O)OC(=O)CCN.NO → CC(=O)OC(O)(CCN)NO: 29.6 ± 0.8, -10.2 ± 0.8
- CC(=O)CF.Nc1ccccc1 → CC(O)(CF)Nc1ccccc1: 29.7 ± 0.8, -10.9 ± 0.8
- C#CCCC(=O)OC(C)=O.N → C#CCCC(=O)OC(C)(N)O: 34.9 ± 0.8, -9.7 ± 0.8
- CC(=O)OC(=O)CC(F)(F)F.CS → CSC(O)(CC(F)(F)F)OC(C)=O: 38.4 ± 0.9, -9.2 ± 0.9
- Br.FCCc1ccccc1 → FCCC1=CC=CCC1Br: 39.6 ± 0.8, +11.7 ± 0.8
- CC(=O)OC(=O)Cc1ccco1.[SiH4] → CC(=O)OC(=O)C[C@H]1C=C[C@H]([SiH3])O1: 40.0 ± 1.0, -5.0 ± 0.9
- CC#CCC(=O)OC(C)=O.O=CO → C=C=C(CC(=O)OC(C)=O)C(O)O: 40.3 ± 0.6, -1.6 ± 0.5
- C=C[SiH](C)S.CNCSCS → CNCSCS[C@H](C)[Si@H](C)S: 42.5 ± 0.8, -25.1 ± 0.8
- C=COC.FCc1cccs1 → CO[C@H](C)[C@@H]1C=CS/C1=C\F: 44.6 ± 0.8, -4.3 ± 0.8
- Cl.FCc1ccccc1 → FCC1=CC=CCC1Cl: 48.0 ± 0.7, +13.2 ± 0.6
- Cl.FCc1ccccc1 → FC[C@@H]1C=C[C@@H](Cl)C=C1: 48.8 ± 0.7, +16.2 ± 0.7
- C=CC(=C)C.FC[SiH3] → C/C=C(/C)CC(F)[SiH3]: 51.1 ± 2.1, -23.3 ± 0.6
- CCO.COC(=O)CF → COC(O)(CF)CCO: 80.7 ± 0.6, -1.7 ± 0.6